Calculated reactions, lowest barriers found (gas phase, no zero-point energy; reactants and products apart; closed-shell steps only)

reactant: COC(SC)/C(C)=C(\C)CCl
product: C=C(C)C(=C)C(OC)SC.Cl
barrier: 44.5 ± 0.8 kcal/mol
reaction energy: +14.7 ± 0.8 kcal/mol

reactant: COC(SC)/C(C)=C(\C)CCl
product: C/C(C=S)=C(/C)CCl.COC
barrier: 76.9 ± 0.8 kcal/mol
reaction energy: +20.0 ± 0.8 kcal/mol

* * *

reactant: CC(C)(CC#N)C1CO1
product: CC(=O)C(C)(C)CC#N
barrier: 60.6 ± 2.1 kcal/mol
reaction energy: -27.1 ± 0.6 kcal/mol

reactant: CC(C)(CC#N)C1CO1
product: CC(C)(CC#N)CC=O
barrier: 63.7 ± 2.1 kcal/mol
reaction energy: -22.3 ± 0.6 kcal/mol

reactant: CC(C)(CC#N)C1CO1
product: C=C=N.CC(C)=C1CO1
barrier: 84.6 ± 0.6 kcal/mol
reaction energy: +57.6 ± 0.6 kcal/mol

reactant: CC(C)(CC#N)C1CO1
product: CC(C)(C=C=N)C1CO1
barrier: 94.2 ± 0.6 kcal/mol
reaction energy: +26.9 ± 0.6 kcal/mol

reactant: CC(C)(CC#N)C1CO1
product: CC1(C)C[C]NC12CO2
barrier: 95.5 ± 0.7 kcal/mol
reaction energy: +36.3 ± 0.6 kcal/mol

reactant: CC(C)(CC#N)C1CO1
product: CC1(C)CC(=N)[C@H]2O[C@H]21
barrier: 100.1 ± 0.7 kcal/mol
reaction energy: -1.8 ± 0.6 kcal/mol

* * *

reactant: CP1=CC=1[SiH3].C[C@H]1O[C@@]1(F)S
product: C[C@H]1O[C@@]1(F)S[C@]1([SiH3])CP1C
barrier: 39.7 ± 0.8 kcal/mol
reaction energy: -35.6 ± 0.8 kcal/mol

* * *

reactant: C/C(O)=C\F.CC(=O)C(S)Cl
product: CC(=O)[C@H](F)[C@](C)(O)[C@@H](S)Cl
barrier: 9.8 ± 0.8 kcal/mol
reaction energy: -29.0 ± 0.8 kcal/mol

reactant: C/C(O)=C\F.CC(=O)C(S)Cl
product: C=C(O)[C@H](F)[C@](C)(O)[C@@H](S)Cl
barrier: 27.9 ± 0.8 kcal/mol
reaction energy: -14.6 ± 0.8 kcal/mol

reactant: C/C(O)=C\F.CC(=O)C(S)Cl
product: C/C(OC(C)(O)CF)=C(/S)Cl
barrier: 35.1 ± 0.8 kcal/mol
reaction energy: -12.1 ± 0.8 kcal/mol

* * *

reactant: C=COSCC.OC1CS1
product: CCSOC(C)SCC=O
barrier: 27.1 ± 0.7 kcal/mol
reaction energy: -32.8 ± 0.7 kcal/mol

* * *

reactant: C#CC(F)(OC)OC
product: C=C=C(F)OC.C=O
barrier: 53.8 ± 0.6 kcal/mol
reaction energy: +21.7 ± 0.6 kcal/mol

* * *

reactant: COC1(C)C=COC1
product: C=O.CC1=CCOC1
barrier: 48.2 ± 0.4 kcal/mol
reaction energy: +14.8 ± 0.3 kcal/mol

reactant: COC1(C)C=COC1
product: C=C1C=COC1.CO
barrier: 63.4 ± 0.3 kcal/mol
reaction energy: +16.0 ± 0.3 kcal/mol

reactant: COC1(C)C=COC1
product: CO.Cc1ccoc1
barrier: 73.0 ± 2.0 kcal/mol
reaction energy: +0.2 ± 0.3 kcal/mol

reactant: COC1(C)C=COC1
product: CC1=C=COC1.CO
barrier: 75.0 ± 0.3 kcal/mol
reaction energy: +66.7 ± 0.3 kcal/mol

reactant: COC1(C)C=COC1
product: C[C@]12CO[C@H](CO1)C2
barrier: 100.9 ± 0.4 kcal/mol
reaction energy: -12.6 ± 0.3 kcal/mol

reactant: COC1(C)C=COC1
product: CO[C@@]1(C)[C@H]2CO[C@H]21
barrier: 101.4 ± 0.3 kcal/mol
reaction energy: +35.6 ± 0.3 kcal/mol

reactant: COC1(C)C=COC1
product: C=CC(C)(C=O)OC
barrier: 101.4 ± 2.0 kcal/mol
reaction energy: +4.7 ± 0.3 kcal/mol

* * *

reactant: C1CP2CC1OO2
product: OOC1CC=PC1
barrier: 64.7 ± 0.5 kcal/mol
reaction energy: +29.4 ± 0.5 kcal/mol

reactant: C1CP2CC1OO2
product: OOP1CC=CC1
barrier: 66.5 ± 0.5 kcal/mol
reaction energy: +12.1 ± 0.5 kcal/mol